Isomers, calculated energies in kcal/mol (gas phase, electronic energies; best shapes found; ±0.6 kcal/mol)

isomer,energy
CC(=N)/N=C(/C=N)N(C)C,0
C=C(N)/N=C(/C=N)N(C)C,8
C=C([NH-])NC(C=N)=[N+](C)C,40

---

isomer,energy
CC(=O)C(C)(Br)SS,0
C=C(O)C(C)(Br)SS,13
CC(=O)C(C)(Br)[SH]=S,21